Addition, calculated (gas phase, electronic energies; relative to separate molecules; closed-shell steps only)

(reaction energy; eV)
C=CO.CSC(=O)CN>>CSC(CN)OCC=O  0.04 ± 0.03
C#CCCC(=O)SC.C=P>>CPC=C=CCC(=O)SC  -1.39 ± 0.03
COc1ccc(CC(=O)SC)cc1.S>>CO[C@@H]1C=CC(CC(=O)SC)=C[C@H]1S  0.69 ± 0.04
C=CC=C.CSC(=O)CC(F)F>>C/C=C\CCSC(=O)CC(F)F  -0.97 ± 0.04
CSC(=O)CC(F)(F)F.c1c[nH]cn1>>O=C(CC(F)(F)F)SCC1N=CCN1  0.20 ± 0.04
C#CCC(=O)SC.CP(C)C>>C#CCC(O)(CP(C)C)SC  -0.28 ± 0.03
CSC(=O)CNC(C)=O.O=CO>>C=C(NCC(=O)SC)OC(O)O  1.16 ± 0.04
CCO.COCC(=O)SC>>CCOC(O)(COC)SC  -0.17 ± 0.03
CSC(=O)CS(C)(=O)=O.P>>CSC(O)(P)CS(C)(=O)=O  -0.21 ± 0.03
Br/C=C1/CCN1.C1NNCO1>>BrCC1(N2COCN2)CCN1  -0.94 ± 0.03
CSC(=O)COc1ccccc1.[SiH4]>>CSC(=O)COC1=CCC=CC1[SiH3]  0.10 ± 0.04
CSC(=O)CS(C)(=O)=O.NN>>CSC(=O)CS(C)(=O)(O)NN  2.22 ± 0.03
C[C@@H]1N=C[C@@H]1F.OCCC(=S)Cl>>CC1=N[C@@H]([C@](S)(Cl)CCO)[C@@H]1F  -1.13 ± 0.04
CC(=O)O.COCC(=O)SC>>CO/C=C(\OC(C)(O)O)SC  0.82 ± 0.03
C=CC(=C)C.CSCC(=O)SC>>CSCC(=O)SCCC=C(C)C  -0.99 ± 0.04
CSC(=O)CS.[SiH4]>>CSC(CS)O[SiH3]  -1.29 ± 0.02
C=P.CSC(=O)CC1CO1>>C=P[C@@](O)(C[C@@H]1CO1)SC  -0.32 ± 0.03
C/C=C1/CC1Cl.C/N=C(\C)C=N>>C=N[C@@](C)(C=N)[C@@]1(CC)C[C@@H]1Cl  -1.16 ± 0.04
OC=C=C=CP.S=CC1=CNC1>>O=CC#C[C@@H](P)[C@@H]1NC/C1=C\S  -1.39 ± 0.04
C=CN(C)C.COCCC(=O)SC>>COC/C=C(\OC(C)N(C)C)SC  0.15 ± 0.04
C=[N+](C)[O-].CSC(=O)CO>>CSC(=O)COCN(C)O  -0.54 ± 0.03
C=CCC(C)=N.ClC1=CCSS1>>CC(=N)CCCC1(Cl)C=CSS1  -1.33 ± 0.04
C=COC.CSC(=O)CCO>>COC(C)O/C(=C\CO)SC  0.13 ± 0.03
C=CO.CSC(=O)CN>>CS/C(=C/N)OC(C)O  -0.28 ± 0.03
C=CO.CSC(=O)CF>>CSC(O)(CF)CC=O  -0.63 ± 0.03